Calculated reactions, lowest barriers found (electronic energies, gas phase; reactants and products apart; ±0.7 kcal/mol)

C#CC(C)OC(Br)=C=C=N

| product | reaction energy (kcal/mol) | barrier (kcal/mol) | kind |
|---|---|---|---|
| C#CC=C.N=C=CC(=O)Br | -17 | 37 |  |
| C#CC(C)O.N#CC#CBr | 6 | 50 |  |
| C#CC(C)O/C(Br)=C/C#N | -34 | 71 |  |

C=C=C[Si](C)(C)C.CNC

| product | reaction energy (kcal/mol) | barrier (kcal/mol) | kind |
|---|---|---|---|
| C[NH+](C)C/[C-]=C\[Si](C)(C)C | 38 | 44 | addition |

C=C=CC(C)C.S

| product | reaction energy (kcal/mol) | barrier (kcal/mol) | kind |
|---|---|---|---|
| C/C(S)=C\C(C)C | -34 | 50 | addition |
| C=C(S)CC(C)C | -34 | 51 | addition |

C=C(OC)C(=C)SC(N)Cl

| product | reaction energy (kcal/mol) | barrier (kcal/mol) | kind |
|---|---|---|---|
| C=C(OC)C(=C)SC=N.Cl | 13 | 28 | loss of hydrogen chloride |
| C=C(OC)C(C)=S.N=CCl | 14 | 39 |  |
| C=C(S)C(=C)OC.N=CCl | 18 | 48 |  |
| CO/C(C)=C1/CNC(Cl)S1 | -11 | 53 |  |
| C=C=C(C)SC(N)Cl.C=O | 27 | 64 | loss of formaldehyde |